Isomers, calculated energies in kcal/mol (electronic energies, gas phase; best shapes found; machine-learned potential, ±0.8 kcal/mol)

COC(=O)CC(=O)NC1CCO1  0
COC(=O)CC(=O)/N=C\CCO  2
CO/C(O)=C/C(=O)/N=C\CCO  11